Isomers by computed energy, kJ/mol (gas phase, no zero-point energy; best shapes found; ±2 kJ/mol)

isomer,energy
CC[C@H]1P[C@H]1CNCN,0
CC/C=C(/P)CNCN,7
CCCC1(P)CN1CN,49

isomer,energy
N/C=C(/C=O)C(=S)Br,0
O=C1NCC1C(=S)Br,28
NCC(=C=O)C(=S)Br,52
O=C=C1CNC1(S)Br,151